Easiest reactions found, calculated (gas phase, electronic energies; relative to separate molecules; from a machine-learned potential, ±0.9 kcal/mol)

{
 "reactant": "C=C=CC(=O)P.O=c1oocc1[SiH3]",
 "reactions_kcal_mol": [
  {
   "product": "C=C(/C=C(\\O)P)[SiH2]c1cooc1=O",
   "reaction_energy": -36.3,
   "barrier": 36.6,
   "type": "addition"
  },
  {
   "product": "C=C=CC(P)O[SiH2]c1cooc1=O",
   "reaction_energy": -38.6,
   "barrier": 37.9,
   "type": "addition"
  },
  {
   "product": "O=C(P)C#CCC1([SiH3])COOC1=O",
   "reaction_energy": -5.7,
   "barrier": 43.0,
   "type": "addition"
  },
  {
   "product": "C=C=CC(=O)POC1OOC=C1[SiH3]",
   "reaction_energy": -3.8,
   "barrier": 66.1,
   "type": "addition"
  }
 ]
}